Calculated reactions, lowest barriers found (gas phase, electronic energies; reactants and products apart; closed-shell steps only)

Reactions of C/C=C/C(=O)C(O)C[SiH3]

| product | barrier (kJ/mol) | reaction energy (kJ/mol) |
|---|---|---|
| CC/C=C1\O[SiH2]CC1O | 184 ± 3 | -130 ± 3 |
| C/C=C/[C@@H]1O[SiH2]C[C@@H]1O | 200 ± 3 | -121 ± 3 |
| C/C=C/[C@@]1(O)O[C@@H]1C[SiH3] | 211 ± 3 | 89 ± 3 |
| CCC=C=O.O=CC[SiH3] | 259 ± 3 | 95 ± 3 |
| C/C=C/C(=O)/C=C/[SiH3].O | 295 ± 3 | 61 ± 3 |
| C/C=C/C(O)=C(\O)C[SiH3] | 303 ± 3 | 44 ± 3 |


Reactions of CCN[C@@](C)(S)[C@@H](C)Cl

| product | barrier (kJ/mol) | reaction energy (kJ/mol) |
|---|---|---|
| CC[NH2+][C@@](C)([S-])[C@@H](C)Cl | 133 ± 3 | 65 ± 3 |
| CC/N=C(\C)C(C)Cl.S | 170 ± 3 | 57 ± 3 |


Reactions of CN/C(O)=N/O.FSCCBr

| product | barrier (kJ/mol) | reaction energy (kJ/mol) |
|---|---|---|
| CN(SCCBr)/C(O)=N/O.F | 158 ± 3 | -48 ± 3 |


Reactions of C/N=C\C1(C(C)=O)OC=C1F

| product | barrier (kJ/mol) | reaction energy (kJ/mol) |
|---|---|---|
| C/N=C\C(C(C)=O)=C(/F)C=O | 109 ± 3 | -129 ± 3 |


Reactions of O=CSC#CF

| product | barrier (kJ/mol) | reaction energy (kJ/mol) |
|---|---|---|
| FC=C=S.[C-]#[O+] | 123 ± 2 | -71 ± 2 |


Reactions of C=N/C(C(=C)C(C)C)=C(/S)Cl

| product | barrier (kJ/mol) | reaction energy (kJ/mol) |
|---|---|---|
| C=N/C(C(=S)Cl)=C(/C)C(C)C | 95 ± 3 | -28 ± 3 |
| C=NC(=C=S)C(=C)C(C)C.Cl | 221 ± 3 | 62 ± 3 |


Reactions of C=CN(N)C(=C)C#N

| product | barrier (kJ/mol) | reaction energy (kJ/mol) |
|---|---|---|
| C=C=C=NC/C=N\N | 269 ± 3 | 150 ± 2 |
| C#CC#N.C/C=N/N | 286 ± 2 | 124 ± 2 |
| C=CN1NC(=N)C1=C | 385 ± 2 | 74 ± 2 |


Reactions of CNNC(CNF)C(C)=N

| product | barrier (kJ/mol) | reaction energy (kJ/mol) |
|---|---|---|
| CNNC(C=N)C(C)=N.F | 186 ± 3 | -149 ± 3 |
| CNN/C(CNF)=C(/C)N | 194 ± 3 | 5 ± 3 |
| CC(=N)C(=N)CNF.CN | 267 ± 3 | -48 ± 3 |
| C=N.CC(=N)C(N)CNF | 313 ± 3 | -29 ± 3 |


Reactions of C=C1CN1C(F)(Cl)Br

| product | barrier (kJ/mol) | reaction energy (kJ/mol) |
|---|---|---|
| F[C-](Cl)[N+]1=C(CBr)C1 | 147 ± 2 | 135 ± 2 |
| C=C(Br)C/N=C(/F)Cl | 214 ± 2 | -126 ± 2 |
| C=C(Cl)C/N=C(/F)Br | 241 ± 3 | -124 ± 2 |
| C=C/C=N/C(F)(Cl)Br | 243 ± 3 | -112 ± 2 |
| C=C(F)C/N=C(/Cl)Br | 250 ± 2 | -111 ± 2 |
| F[C@@](Cl)(Br)N1[C@@H]2C[C@@H]21 | 371 ± 2 | 82 ± 2 |


Reactions of C[C@@H]1O[C@@H](N(C)C)SS1

| product | barrier (kJ/mol) | reaction energy (kJ/mol) |
|---|---|---|
| C=COC(SS)N(C)C | 224 ± 3 | 76 ± 3 |
| CC(S)OC(=S)N(C)C | 293 ± 9 | -37 ± 3 |


Reactions of C=NCC(=C)C(=S)C#CC

| product | barrier (kJ/mol) | reaction energy (kJ/mol) |
|---|---|---|
| C#N.C=C(C)C(=S)C#CC | 171 ± 3 | -7 ± 3 |
| C=C1CN2CC(C)=C=C1S2 | 179 ± 3 | 86 ± 3 |
| CC#CC1=C2CN(CS1)C2 | 197 ± 3 | 141 ± 3 |


Reactions of COC(C)(C)CO

| product | barrier (kJ/mol) | reaction energy (kJ/mol) |
|---|---|---|
| C=C(C)CO.CO | 275 ± 1 | 84 ± 1 |
| CC(C)=CO.CO | 299 ± 1 | 66 ± 1 |
| COCC(C)(C)O | 356 ± 1 | -10 ± 1 |
| C=O.CC(C)CO | 381 ± 8 | 58 ± 1 |
| C=O.COC(C)C | 409 ± 1 | 92 ± 1 |
| CCC(C)(O)OC | 411 ± 1 | -34 ± 1 |